Calculated reaction path (electronic energies, gas phase; ±6 kJ/mol)

S=C1[C@@H]2C[C@H]1PCS2 → S=CC1CC=PCS1

Reactant (Å):
S 0.17 1.40 2.68
C -0.08 0.46 1.41
C 0.67 -0.67 0.75
C -0.70 -1.18 0.23
C -1.25 0.25 0.47
S -1.12 1.34 -0.98
C 0.35 0.61 -1.75
P 1.70 -0.02 -0.66
H 1.28 -1.30 1.39
H -1.15 -1.89 0.92
H -0.75 -1.58 -0.78
H -2.25 0.38 0.87
H 0.05 -0.19 -2.42
H 0.78 1.40 -2.38
H 2.06 1.21 -0.06

Transition state (Å), 173 kJ/mol above it:
S 0.27 0.98 2.88
C 0.26 0.60 1.21
C 0.70 -0.78 0.61
C -0.76 -1.07 0.23
C -1.05 0.44 0.34
S -0.98 1.30 -1.23
C 0.48 0.44 -1.89
P 1.75 0.12 -0.59
H 1.25 -1.46 1.26
H -1.25 -1.62 1.03
H -0.97 -1.55 -0.72
H -1.96 0.76 0.85
H 0.19 -0.50 -2.36
H 0.91 1.09 -2.65
H 0.92 1.42 0.70

Product (Å), at 3 kJ/mol:
S 0.30 0.74 2.87
C -0.43 1.32 1.55
C 1.00 -1.14 0.26
C -0.48 -0.94 0.36
C -0.89 0.53 0.36
S -0.35 1.44 -1.14
C 0.61 0.18 -2.02
P 1.95 -0.58 -1.00
H 1.50 -1.64 1.08
H -0.86 -1.39 1.28
H -0.98 -1.42 -0.48
H -1.99 0.58 0.35
H -0.05 -0.58 -2.43
H 1.05 0.72 -2.86
H -0.63 2.39 1.48

Changing bonds at start, saddle and product (Å; atoms numbered as listed): C2–C3 1.51, 1.57, 3.12; P8–H15 1.41, 2.01, 4.64; C2–H15 2.70, 1.17, 1.09